Easiest reactions found, calculated (electronic energies, gas phase; products apart)

# C=C1C=CC(C)(F)S1

| product | barrier (kJ/mol) | reaction energy (kJ/mol) | kind |
|---|---|---|---|
| C=c1ccc(=C)s1.F | 209 ± 2 | 37 ± 2 | loss of hydrogen fluoride |
| C/C(F)=C\C=C1\CS1 | 240 ± 9 | 106 ± 2 | [1,5] shift of a group |
| C/C(F)=C\C1CC1=S | 252 ± 2 | 164 ± 2 | [3,3] sigmatropic shift |

---

# CCN(C)C1=C(C)SCO1

| product | barrier (kJ/mol) | reaction energy (kJ/mol) | kind |
|---|---|---|---|
| C/N=C1\OCSC1C.C=C | 207 ± 3 | 49 ± 3 | loss of ethylene |
| C=C.CNC1=C(C)SCO1 | 312 ± 3 | 94 ± 3 | loss of ethylene |